Computed reactions, easiest found (electronic energies, gas phase; relative to separate molecules; machine-learned potential, ±1 kcal/mol)

Reactions of C=C=C1OC1O.CCC1=NN(N)N1C

| product | barrier (kcal/mol) | reaction energy (kcal/mol) |
|---|---|---|
| C=C=C(OC=O)C1(CC)NN(N)N1C | 26.7 | -40.7 |